Calculated reactions, lowest barriers found (electronic energies, gas phase; reactants and products apart; closed-shell steps only; from a machine-learned potential)

# CCC=N.NO
1. CCC(N)NO; barrier 40.2 ± 0.4 kcal/mol; reaction energy -17.9 ± 0.4 kcal/mol
2. CCC(N)ON; barrier 41.5 ± 0.4 kcal/mol; reaction energy -18.8 ± 0.4 kcal/mol
3. CC.N=CON; barrier 85.2 ± 0.4 kcal/mol; reaction energy -3.9 ± 0.4 kcal/mol
4. CC.N=CNO; barrier 101.0 ± 0.4 kcal/mol; reaction energy -5.6 ± 0.4 kcal/mol

# C#CC(=O)C=C
1. C#CC1=CCO1; barrier 53.8 ± 0.3 kcal/mol; reaction energy 25.7 ± 0.2 kcal/mol
2. C#CC(O)=C=C; barrier 72.2 ± 0.3 kcal/mol; reaction energy 25.5 ± 0.2 kcal/mol
3. C=C1C=CC1=O; barrier 97.4 ± 0.3 kcal/mol; reaction energy -11.0 ± 0.2 kcal/mol

# C#N.N=CN
1. N=CNC=N; barrier 20.6 ± 0.3 kcal/mol; reaction energy -11.2 ± 0.3 kcal/mol
2. N=C/N=C\N; barrier 53.0 ± 0.3 kcal/mol; reaction energy -14.4 ± 0.4 kcal/mol

# N#Cc1ccc(C=N)cc1.c1ccoc1
1. N#CC1=C[C@@H]2C(C=N)=C[C@H]1[C@H]1OC=C[C@H]12; barrier 40.2 ± 1.1 kcal/mol; reaction energy 10.0 ± 1.1 kcal/mol
2. N#CC1=CC(c2ccco2)C(C=N)=CC1; barrier 56.0 ± 1.1 kcal/mol; reaction energy 6.1 ± 1.1 kcal/mol
3. N#C[C@H]1C=C[C@](C=N)(c2ccco2)C=C1; barrier 61.2 ± 1.1 kcal/mol; reaction energy 17.2 ± 1.1 kcal/mol
4. N=CC1=C[C@@H]2C(=C=N[C@H]3OC=C[C@@H]23)C=C1; barrier 65.2 ± 1.1 kcal/mol; reaction energy 53.4 ± 1.1 kcal/mol